Easiest reactions found, calculated (gas phase, no zero-point energy; relative to separate molecules; machine-learned potential, ±1 kcal/mol)

Start: Cl.FC(F)(F)c1ccc(C2=CC2)cc1
1. FC(F)(F)c1ccc(C2(Cl)CC2)cc1; ΔE -38 kcal/mol, barrier 28 kcal/mol  (addition)
2. FC(F)(F)C1=CC(Cl)C(=C2CC2)C=C1; ΔE -1 kcal/mol, barrier 28 kcal/mol  (addition)
3. FC(F)(F)c1ccc([C@@H]2C[C@H]2Cl)cc1; ΔE -37 kcal/mol, barrier 40 kcal/mol  (addition)
4. FC(F)(F)C1=CC/C(=C2/CC2Cl)C=C1; ΔE +1 kcal/mol, barrier 42 kcal/mol  (addition)
5. FC(F)(F)C1=CCC(Cl)(C2=CC2)C=C1; ΔE +19 kcal/mol, barrier 49 kcal/mol  (addition)